Lowest calculated barriers found (gas phase, no zero-point energy; relative to the pair in contact; products in contact; machine-learned potential, ±3 kJ/mol)

Cc1ccc(CC(=O)Cl)cc1.O=[N+]=O

| product | barrier (kJ/mol) | reaction energy (kJ/mol) |
|---|---|---|
| C[C@@]12C=C[C@@](CC(=O)Cl)(C=C1)O[N+]2=O | 36 | 7 |


CC(=O)CCC(=O)Cl.[OH-]

| product | barrier (kJ/mol) | reaction energy (kJ/mol) |
|---|---|---|
| C/C([O-])=C/CC(=O)Cl.O | 2 | -85 |


C[S-].O=C(Cl)COc1ccccc1

| product | barrier (kJ/mol) | reaction energy (kJ/mol) |
|---|---|---|
| CS.[O-]/C(Cl)=C/Oc1ccccc1 | 32 | -11 |
| CSOCC(=O)c1ccccc1.[Cl-] | 295 | -87 |


CP(C)CC(=O)Cl.[Cl-]

| product | barrier (kJ/mol) | reaction energy (kJ/mol) |
|---|---|---|
| C=C=O.CP(C)Cl.[Cl-] | 165 | 64 |
| CC(=O)CP(C)Cl.[Cl-] | 185 | -44 |
| CP(C)CCl.[C-]#[O+].[Cl-] | 196 | 56 |
| CP(C)C(=O)CCl.[Cl-] | 269 | 49 |